Calculated relative energies of isomers, kJ/mol (gas phase, electronic energies; best shapes found; machine-learned potential, ±3 kJ/mol)

C[C@H](N)[C@@H]1SC=C1CO < CC(N)/C=C(/C=S)CO < C[C@@H]1N[C@@]2(CO)CS[C@@H]12
0, 8, 34

C[C@H]1C[SiH2]C[C@@H](CBr)C1 < C[C@H]1C[C@H](CBr)C[C@@H]1[SiH3] < C=C(CBr)CC(C)C[SiH3]
0, 53, 118

FC=C=NCF < FC#CNCF < F/C=[NH+]\[C-]=C\F ≈ F/C=[C-]/[NH+]=C/F
0, 85, 153, 153

C=C1O[C@H](CC)C[C@@H]1C < C=C(C)C(=C)OCCC < C=C1CC1(C)OCCC
0, 74, 182

NCC1=C(Cl)C(=S)SC1 < N/C=C1/CSC(S)=C1Cl < N=CC1=C(Cl)C(S)SC1 < N=CC1=CC(S)(Cl)SC1 < N/C=C(/CS)C(Cl)=C=S < NC1C/C1=C(/Cl)C(=S)S < C=C1[C@H](N)[C@@]1(Cl)C(=S)S
0, 33, 44, 52, 131, 178, 184

CC(=O)CP(O)O < C=C(C)OP(O)O < C/C(O)=C/P(O)O < CC(=O)CP([O-])[OH2+]
0, 3, 44, 105